Substitution at oxygen, calculated barrier (gas phase, no zero-point energy; relative to separate molecules; from a machine-learned potential, ±2 kJ/mol)

(barrier; kJ/mol)
C#[N+][O-].CN(C)CS>>C#N.C[N+](C)([O-])CS  192
C#[N+][O-].OCCS>>C#N.O=[SH]CCO  211
C#[N+][O-].OCCCS>>C#N.O=[SH]CCCO  211
C#[N+][O-].C=C(C)CS>>C#N.C=C(C)C[SH]=O  212
C#[N+][O-].FC(F)(F)CS>>C#N.O=[SH]CC(F)(F)F  219
C=[N+](C)[O-].O=C(O)CCS>>C=NC.O=[SH]CCC(=O)O  219